Easiest reactions found, calculated (gas phase, no zero-point energy; products apart; machine-learned potential)

Reactant: CC(=O)C(C)(C)OCC=S
Product: C=C1OSCCOC1(C)C
Barrier: 208 ± 3 kJ/mol
Reaction energy: 53 ± 3 kJ/mol

Reactant: CC(=O)C(C)(C)OCC=S
Product: C=C(O)C(C)(C)OCC=S
Barrier: 290 ± 3 kJ/mol
Reaction energy: 47 ± 3 kJ/mol

Reactant: CC(=O)C(C)(C)OCC=S
Product: C[C@]1(OCC=S)C[C@]1(C)O
Barrier: 337 ± 9 kJ/mol
Reaction energy: 92 ± 3 kJ/mol

Reactant: CCC(=C=S)OCS
Product: C=S.CCC(O)=C=S
Barrier: 196 ± 2 kJ/mol
Reaction energy: 82 ± 2 kJ/mol

Reactant: CCC(=C=S)OCS
Product: CCC#CS.O=CS
Barrier: 205 ± 2 kJ/mol
Reaction energy: 38 ± 2 kJ/mol